Calculated reactions (electronic energies, gas phase; relative to separate molecules; closed-shell steps only)

reaction, barrier (kcal/mol)
C#C/N=N\C(=C)O >> OC1=NN=C=CC1  29.2 ± 0.5
C#C/N=N\C(=C)O >> C=C=NN=C=CO  56.6 ± 0.6
C1SN=C2SC12.OC1(Br)CC=N1 >> O=C(Br)C/C=N/[C@]12NSC[C@H]1S2  1.1 ± 0.8
C1SN=C2SC12.OC1(Br)CC=N1 >> S[C@H]1CSN=C1O[C@@]1(Br)CC=N1  28.7 ± 0.8
C1SN=C2SC12.OC1(Br)CC=N1 >> O[C@]1(Br)C[C@@H](N2SCC3=C2S3)N1  46.5 ± 1.0
PC1=CS1 >> P=C=CS  28.7 ± 0.3
PC1=CS1 >> PC=C=S  32.6 ± 2.0
C=CC[SiH2]OC[Si](C)(C)C >> C=CC[SiH2]CO[Si](C)(C)C  64.8 ± 0.7
C=CC[SiH2]OC[Si](C)(C)C >> C=CC[SiH2]O[Si](C)(C)CC  66.2 ± 0.7
C=CC[SiH2]OC[Si](C)(C)C >> C=CCC[Si](C)(C)C.O=[SiH2]  74.3 ± 0.7
C=CC[SiH2]OC[Si](C)(C)C >> C[Si](C)(C)CC1CO[SiH2]C1  75.4 ± 2.1
C=CC[SiH2]OC[Si](C)(C)C >> C=C(C)[SiH2]OC[Si](C)(C)C  75.7 ± 0.7
C=CC[SiH2]OC[Si](C)(C)C >> C=CC[SiH3].C[Si](C)(C)C=O  77.6 ± 0.7
C=CC[SiH2]OC[Si](C)(C)C >> C.C=CC[SiH2]OC=[Si](C)C  97.2 ± 0.7
C=CC[SiH2]OC[Si](C)(C)C >> C[Si](C)(C)C1CCC[SiH2]O1  97.5 ± 0.9
C[C@](O)(Cl)[C@H]1C[C@@H]1O >> CC(=O)[C@H]1C[C@@H]1O.Cl  33.4 ± 0.6
C[C@](O)(Cl)[C@H]1C[C@@H]1O >> C[C@@H](C=O)[C@@](C)(O)Cl  72.8 ± 0.6
C[C@](O)(Cl)[C@H]1C[C@@H]1O >> C=C(Cl)[C@H]1C[C@@H]1O.O  76.3 ± 0.6
C[C@](O)(Cl)[C@H]1C[C@@H]1O >> C/C(Cl)=C1\CC1O.O  81.8 ± 0.6
C[C@](O)(Cl)[C@H]1C[C@@H]1O >> CC(O)(Cl)C1=CC1.O  82.6 ± 0.6
COC(=O)CO[SiH2]C=O >> COC1=CO[SiH2]C(O)O1  47.5 ± 0.6
COC(=O)CO[SiH2]C=O >> CO[C@H]1CO[Si@@H](C=O)O1  48.0 ± 0.6
COC(=O)CO[SiH2]C=O >> CO[C@H]1CO[Si@H](C=O)O1  48.3 ± 0.7
COC(=O)CO[SiH2]C=O >> CO[SiH](C=O)OCC=O  51.9 ± 0.6
COC(=O)CO[SiH2]C=O >> CO/C(O)=C\O[SiH2]C=O  77.1 ± 0.6